Computed reactions and their energies (electronic energies, gas phase; reactants and products apart; closed-shell steps only; machine-learned potential)

product, reaction energy (kJ/mol)

O=C1NC(O)(S)ON1CO
O=c1[nH]c(=O)n(CO)o1.S	-44 ± 3
O.O=c1[nH]c(=S)on1CO	-13 ± 3
O=C(NC(O)=S)N(O)CO	-22 ± 3


Cc1coc(C)c1C=C=O
C=c1occ(C)/c1=C/C=O	38 ± 2
C=C1OC=C(C)C12CC2=O	160 ± 2
CC1=CO[C@H]2C[C@@]12C=C=O	124 ± 2


C#CN1CC1=C.ClC1(Cl)NS1
C=C1CN1C(=C)N1SC1(Cl)Cl	-166 ± 3


CCC(C)(C)C(C)(N)F
CCC(C)(C)C(C)=N.F	65 ± 3
C=C(F)C(C)(C)CC.N	94 ± 3
CC(=N)F.CCC(C)C	67 ± 3


CNCC(N)C=N
C=NC.N/C=C/N	102 ± 2
CNC[C@H]1N[C@@H]1N	59 ± 2
CNCC([NH3+])[C-]=N	249 ± 2
CNC[C@H]1N[C@H]1N	70 ± 2
CN/C=C\N.[CH]N	253 ± 2
CNC.N=CC=N	96 ± 2


CC/C(F)=N/OC(C)(C)CN
CCC1(F)NCC(C)(C)ON1	-31 ± 3
CC(C)=CN.CCC(F)N=O	145 ± 3
C=C(C)CN.CCC(F)N=O	165 ± 3
C=C(C)CN.CC/C(F)=N/O	88 ± 3
C=N.CC/C(F)=N/OC(C)C	103 ± 3


ClC1=C[C@H]2CCC[C@H]2C1
C=CC[C@@H]1C=C[C@@H](Cl)C1	77 ± 3
CCCC1C=CC(Cl)=C1	63 ± 3
Cl[C@]12C[C@@H]3CCC[C@@]31C2	130 ± 3


CC[C@H]1CC[C@@](C)(N)C1=O
C=C1CCC(CC)C1=O.N	65 ± 3


C/C(=C/N)CO
C=C(C)C=N.O	21 ± 2
CC(C=N)CO	-18 ± 2


C=NC(O)(NC)OC
C=NC(=O)NC.CO	-22 ± 2
C=NC(=O)OC.CN	5 ± 2
C=N/C(=N/C)OC.O	47 ± 2
CN/C(=N\CO)OC	-24 ± 2
C=N/C(O)=N\C.CO	51 ± 2


CC/C(Cl)=C\F.O=CC(=O)SN=O
O=CC(O)=S.O=NCC/C(Cl)=C\F	2 ± 4


C=N/C(=C/C)C1CCN=C1F
CC=C=NCN1CCC=C1F	88 ± 3
C/C=C1\[C@H]2CC=N[C@@]2(F)N1C	0 ± 3
C=C/C(=N\C)C1CCN=C1F	3 ± 3
C[C@H]1C2=NCN3CC[C@@H]2[C@@]13F	223 ± 3